Computed barriers and reaction energies (electronic energies, gas phase; closed-shell steps only; machine-learned potential, ±3 kJ/mol)

O=S(c1cncs1)([CH3:1])=[O:2]>>O=S(c1cncs1)(=[CH2:1])[OH:2]
broken C1-H3; formed O2-H3
Ea = 286 kJ/mol   ΔE 198 kJ/mol

CS(=O)(c1cn[cH:1]s1)=[O:2]>>CS1(=O)=C2C=N[CH:1](S2)[O:2]1
formed C1-O2
Ea = 337 kJ/mol   ΔE 308 kJ/mol

C[S:3](=O)(c1cn[cH:2][s:1]1)=[O:4]>>C[S:3]12([O-])=C3C=N[CH:2]([S+:1]31)[O:4]2
formed S1-S3, C2-O4
Ea = 339 kJ/mol   ΔE 314 kJ/mol

O=S(=O)([c:1]1cn[cH:2]s1)[CH3:3]>>O=S1(=O)[C:1]2(C=N[CH2:2]S2)[CH2:3]1
broken C3-H4; formed C1-C3, C2-H4
Ea = 351 kJ/mol   ΔE 164 kJ/mol